Loss of chloromethane: 11 computed examples (electronic energies, gas phase; products apart; closed-shell steps only)

barrier, reaction energy in kcal/mol
COC(Cl)NN(C)C>>CCl.CN(C)NC=O  55.7 ± 0.6  -5.8 ± 0.6
COC(C)(Cl)SCF>>CC(=O)SCF.CCl  66.1 ± 0.6  -5.2 ± 0.6
CCOCC(=N)CCl>>CCOCC#N.CCl  104.4 ± 0.6  8.3 ± 0.6
N#CC(N)(CO)CCl>>CCl.N#CC(=N)CO  106.4 ± 0.6  21.5 ± 0.6
CCC(N)(C#N)CCl>>CCC(=N)C#N.CCl  106.5 ± 0.6  20.1 ± 0.6
CC(N)(C#N)CCl>>CC(=N)C#N.CCl  106.5 ± 0.5  19.4 ± 0.5
COCCC(N)(C#N)CCl>>CCl.COCCC(=N)C#N  106.8 ± 0.7  20.9 ± 0.7
N#CC(N)(CCl)Cc1cccs1>>CCl.N#CC(=N)Cc1cccs1  107.2 ± 0.9  21.1 ± 0.8
N#CCCC(N)(C#N)CCl>>CCl.N#CCCC(=N)C#N  108.8 ± 0.7  19.6 ± 0.7
CC(=O)OCC(N)(C#N)CCl>>CC(=O)OCC(=N)C#N.CCl  110.0 ± 0.8  22.4 ± 0.8
N#CC(N)CCl>>CCl.N#CC=N  110.6 ± 0.4  22.7 ± 0.4